Easiest reactions found, calculated (electronic energies, gas phase; reactants and products apart; closed-shell steps only)

Reactions of CC(C)=C(CPO)C(F)=S
  CC(C)=C1CPOC1(F)S   reaction energy -6.5 ± 0.7 kcal/mol   Ea = 34.5 ± 0.7 kcal/mol
  CC(C)=C(CP=[OH+])C(F)[S-]   reaction energy +38.2 ± 2.1 kcal/mol   Ea = 40.3 ± 2.1 kcal/mol
  CC(C)C1(C(F)=S)CP1O   reaction energy -4.4 ± 0.7 kcal/mol   Ea = 42.8 ± 2.1 kcal/mol
  CC(C)=C(C=S)CP(O)F   reaction energy -32.2 ± 0.7 kcal/mol   Ea = 48.3 ± 0.7 kcal/mol
Reactions of C[C@]1(N)CN[C@@]2(Br)O[C@@H]12
  C[C@]1(N)CN[C@@H](Br)C1=O   reaction energy -25.7 ± 0.6 kcal/mol   Ea = 36.3 ± 0.7 kcal/mol
  CC(=N)CN/C(Br)=C\O   reaction energy -0.8 ± 0.7 kcal/mol   Ea = 46.5 ± 0.6 kcal/mol
  C[C@]1(N)CN[C@H]1C(=O)Br   reaction energy -7.3 ± 0.6 kcal/mol   Ea = 50.7 ± 0.6 kcal/mol
  C[C@]1(N)CN=C(Br)[C@H]1O   reaction energy -17.4 ± 0.6 kcal/mol   Ea = 60.2 ± 0.6 kcal/mol
Reactions of C=C(C)C(C)(Cl)CCC
  C=C(C)C(=C)CCC.Cl   reaction energy +17.5 ± 0.6 kcal/mol   Ea = 46.0 ± 0.7 kcal/mol
  C=C(C)/C(C)=C/CC.Cl   reaction energy +16.3 ± 0.6 kcal/mol   Ea = 46.3 ± 0.6 kcal/mol
  C=CC.CC(C)=C(C)Cl   reaction energy +23.5 ± 0.6 kcal/mol   Ea = 59.8 ± 0.6 kcal/mol
  C[C@H]1C[C@@](C)(Cl)C1(C)C   reaction energy -0.7 ± 0.6 kcal/mol   Ea = 69.5 ± 2.1 kcal/mol
  C=C(CCC)C(C)(C)Cl   reaction energy +1.3 ± 0.6 kcal/mol   Ea = 82.6 ± 2.1 kcal/mol
Reactions of C/C(BO)=C\N.CC1(Cl)N=C1N
  C[C@H](BO)[C@H](N)N1C(=N)[C@@]1(C)Cl   reaction energy -2.6 ± 0.8 kcal/mol   Ea = 29.4 ± 0.8 kcal/mol
Reactions of CC(=S)N(C)C.NCSC1CN1
  C[NH+](C)[C@](C)([S-])NCS[C@H]1CN1   reaction energy +10.8 ± 0.8 kcal/mol   Ea = 39.0 ± 0.8 kcal/mol
Reactions of C=CCCCC(O)CC
  C=CC.C=CC(O)CC   reaction energy +22.9 ± 0.4 kcal/mol   Ea = 59.0 ± 0.4 kcal/mol
  C=CCC/C=C/CC.O   reaction energy +13.0 ± 0.4 kcal/mol   Ea = 70.8 ± 0.4 kcal/mol
  C=CCCC/C=C/C.O   reaction energy +12.6 ± 0.4 kcal/mol   Ea = 71.4 ± 0.4 kcal/mol
  C=CCCC.CCC=O   reaction energy +12.8 ± 0.4 kcal/mol   Ea = 89.3 ± 0.4 kcal/mol
  C=CCCCC=O.CC   reaction energy +12.6 ± 0.4 kcal/mol   Ea = 89.3 ± 0.4 kcal/mol
Reactions of C/C(=C/[SiH2]Cl)CN
  C=C(C)CN[SiH2]Cl   reaction energy -8.9 ± 0.5 kcal/mol   Ea = 54.4 ± 0.5 kcal/mol
  CC1(C[SiH2]Cl)CN1   reaction energy +16.0 ± 0.5 kcal/mol   Ea = 72.4 ± 0.5 kcal/mol
Reactions of CC1(Br)C=CN=C(Cl)O1
  CC1=CC=NC(Cl)(Br)O1   reaction energy +4.9 ± 0.6 kcal/mol   Ea = 21.1 ± 0.6 kcal/mol
  C/C(Br)=C/C=N\C(=O)Cl   reaction energy -0.2 ± 0.6 kcal/mol   Ea = 31.8 ± 0.7 kcal/mol
  CC1(Cl)N=CC=C(Br)O1   reaction energy +2.8 ± 0.6 kcal/mol   Ea = 74.0 ± 0.6 kcal/mol
  Cl[C@H]1N=C[C@@H]2C[C@]2(Br)O1   reaction energy +22.8 ± 0.6 kcal/mol   Ea = 75.7 ± 0.6 kcal/mol
Reactions of CSC(C)(Cl)C(C)=S
  C=C(SC)C(C)=S.Cl   reaction energy +15.5 ± 0.6 kcal/mol   Ea = 35.6 ± 0.6 kcal/mol
  C/C(S)=C(/C)Cl.C=S   reaction energy +25.8 ± 0.6 kcal/mol   Ea = 36.5 ± 0.6 kcal/mol
  C=C(S)C(C)(Cl)SC   reaction energy +2.6 ± 0.6 kcal/mol   Ea = 59.8 ± 0.6 kcal/mol
  C[C@]1(S)CS[C@]1(C)Cl   reaction energy -4.4 ± 0.6 kcal/mol   Ea = 68.7 ± 0.6 kcal/mol
Reactions of C=C(C(C)=O)C1CS1
  C=C(CC=S)C(C)=O   reaction energy +1.8 ± 0.6 kcal/mol   Ea = 52.5 ± 0.6 kcal/mol
  CC(=O)/C(C)=C/C=S   reaction energy -3.6 ± 0.6 kcal/mol   Ea = 59.9 ± 2.1 kcal/mol
  C=C=CCSC(C)=O   reaction energy +10.1 ± 0.6 kcal/mol   Ea = 60.8 ± 0.6 kcal/mol
  C=C(S)C(=C)C(C)=O   reaction energy +3.4 ± 0.6 kcal/mol   Ea = 61.6 ± 2.1 kcal/mol
  C=C(O)C(=C)C1CS1   reaction energy +11.3 ± 0.6 kcal/mol   Ea = 68.0 ± 0.6 kcal/mol
  C/C([O-])=C(/C)C1C=[S+]1   reaction energy +51.6 ± 2.1 kcal/mol   Ea = 69.4 ± 2.1 kcal/mol
Reactions of C[C@H](CO)C[C@H](Cl)Br
  Br.CC(/C=C/Cl)CO   reaction energy +19.7 ± 0.6 kcal/mol   Ea = 51.0 ± 0.6 kcal/mol
  Br.CC(/C=C\Cl)CO   reaction energy +18.9 ± 0.6 kcal/mol   Ea = 54.1 ± 0.6 kcal/mol
  CC(/C=C/Br)CO.Cl   reaction energy +17.5 ± 0.6 kcal/mol   Ea = 54.9 ± 0.6 kcal/mol
  CC(/C=C\Br)CO.Cl   reaction energy +17.5 ± 0.6 kcal/mol   Ea = 60.0 ± 0.6 kcal/mol
  C=C(C)CC(Cl)Br.O   reaction energy +10.9 ± 0.6 kcal/mol   Ea = 73.6 ± 0.6 kcal/mol
  C[C@H](CO)[C@H](Cl)CBr   reaction energy -0.8 ± 0.6 kcal/mol   Ea = 80.3 ± 0.7 kcal/mol
  C=O.CCCC(Cl)Br   reaction energy +19.8 ± 0.6 kcal/mol   Ea = 93.5 ± 0.6 kcal/mol
  CC[C@H](O)C[C@H](Cl)Br   reaction energy -1.7 ± 0.6 kcal/mol   Ea = 106.1 ± 0.6 kcal/mol
Reactions of COCC(C)S.O=C(CO)CBr
  COC[C@H](S)C[C@](O)(CO)CBr   reaction energy -12.1 ± 0.8 kcal/mol   Ea = 76.9 ± 0.8 kcal/mol